Calculated barriers (electronic energies, gas phase; closed-shell steps only)

Reactant: O=NC(=O)[C@H]1C[C@@H]1F
Product: O=[NH+]/C([O-])=C1/CC1F
Barrier: 238 ± 9 kJ/mol

Reactant: O=NC(=O)[C@H]1C[C@@H]1F
Product: O=C1N(O)[C@]12C[C@@H]2F
Barrier: 244 ± 9 kJ/mol

Reactant: O=NC(=O)[C@H]1C[C@@H]1F
Product: FC1=CC1.O=C=NO
Barrier: 281 ± 9 kJ/mol

Reactant: O=NC(=O)[C@H]1C[C@@H]1F
Product: O=N/C(O)=C1/CC1F
Barrier: 325 ± 9 kJ/mol

* * *

Reactant: C=CC(C)C(=C=NCN)C=O
Product: C=C[C@H](C)[C@@H](C#N)C=O.C=N
Barrier: 114 ± 3 kJ/mol